Computed reactions, easiest found (electronic energies, gas phase; machine-learned potential, ±0.5 kcal/mol)

**C=CCO/C=C/c1ccco1**

| product | barrier (kcal/mol) | reaction energy (kcal/mol) | kind |
|---|---|---|---|
| C=CCC(C=O)c1ccco1 | 30.8 | -13.2 | [3,3] sigmatropic shift |
| C1=COCC(c2ccco2)C1 | 65.5 | -20.6 |  |


**C=C(CO/C=C/C(=O)OC)CC(C)=O**

| product | barrier (kcal/mol) | reaction energy (kcal/mol) | kind |
|---|---|---|---|
| C=C(CC(C)=O)CC(C=O)C(=O)OC | 32.1 | -12.2 | [3,3] sigmatropic shift |